O/C=C/CCl with 5 partners: lowest calculated barriers found (gas phase, electronic energies; relative to separate molecules; ±0.6 kcal/mol)

barrier and reaction energy in kcal/mol
hydrogen cyanide → N=CC(C=O)CCl   23.5   -14.9
formic acid → O=CC(CCl)C(O)O   24.6   -8.3
acetic acid → CC(O)(O)C(C=O)CCl   25.5   -7.2
1,3-butadiene → O[C@H]1CC=CC[C@@H]1CCl   25.9   -43.3
isoprene → CC1=CC[C@H](O)[C@@H](CCl)C1   26.2   -44.2